Lowest calculated barriers found (gas phase, electronic energies; relative to the pair in contact; products in contact; machine-learned potential)

reactant: N#CCC1CO1.[F-]
product: N#CCC([O-])CF
reaction energy: -8.6 ± 0.5 kcal/mol
barrier: 14.7 ± 0.5 kcal/mol

reactant: N#CCC1CO1.[F-]
product: N#CCC(F)C[O-]
reaction energy: -3.8 ± 0.5 kcal/mol
barrier: 16.7 ± 0.5 kcal/mol

reactant: N#CCC1CO1.[F-]
product: FCC1CO1.[C-]#N
reaction energy: 16.3 ± 0.5 kcal/mol
barrier: 42.0 ± 0.5 kcal/mol

reactant: N#CCC1CO1.[F-]
product: C=C1CO1.F.[C-]#N
reaction energy: 27.0 ± 0.5 kcal/mol
barrier: 45.0 ± 0.5 kcal/mol

reactant: N#CCC1CO1.[F-]
product: C=C([O-])CC#N.F
reaction energy: -31.2 ± 0.5 kcal/mol
barrier: 48.2 ± 2.1 kcal/mol

reactant: N#CCC1CO1.[F-]
product: F.N#CC/C=C/[O-]
reaction energy: -23.6 ± 0.5 kcal/mol
barrier: 49.1 ± 2.1 kcal/mol

reactant: N#CCC1CO1.[F-]
product: N#CC[CH-]OCF
reaction energy: 27.0 ± 0.5 kcal/mol
barrier: 66.3 ± 0.5 kcal/mol

---

reactant: C[Si](C)(C)CC#N.[F-]
product: C[Si](C)(C)[CH-]C#N.F
reaction energy: -0.1 ± 0.6 kcal/mol
barrier: 1.4 ± 0.6 kcal/mol

---

reactant: COCCC#N.[O-]O
product: COC[CH-]C#N.OO
reaction energy: -3.0 ± 0.6 kcal/mol
barrier: 3.8 ± 0.6 kcal/mol

reactant: COCCC#N.[O-]O
product: COO.N#CCC[O-]
reaction energy: -15.2 ± 0.6 kcal/mol
barrier: 27.9 ± 0.6 kcal/mol

reactant: COCCC#N.[O-]O
product: COCCOO.[C-]#N
reaction energy: 4.0 ± 0.6 kcal/mol
barrier: 42.1 ± 0.6 kcal/mol

reactant: COCCC#N.[O-]O
product: COCCC(=N)O[O-]
reaction energy: -9.4 ± 0.6 kcal/mol
barrier: 50.1 ± 0.6 kcal/mol

---

reactant: N#CCC1CC1.[OH-]
product: N#C[CH-]C1CC1.O
reaction energy: -7.6 ± 0.5 kcal/mol
barrier: 1.0 ± 0.5 kcal/mol

reactant: N#CCC1CC1.[OH-]
product: [CH2-]C(CO)CC#N
reaction energy: 3.0 ± 0.5 kcal/mol
barrier: 34.0 ± 0.5 kcal/mol

reactant: N#CCC1CC1.[OH-]
product: N#CC[CH-]CCO
reaction energy: 9.2 ± 0.5 kcal/mol
barrier: 65.8 ± 2.1 kcal/mol

---

reactant: N#CCc1ccc(C(F)(F)F)cc1.[OH-]
product: N#CCc1[c-]cc(C(F)(F)F)cc1.O
reaction energy: 6.3 ± 1.0 kcal/mol
barrier: 8.1 ± 1.0 kcal/mol

reactant: N#CCc1ccc(C(F)(F)F)cc1.[OH-]
product: N#CCC1=CC(O)C(C(F)(F)F)=C[CH-]1
reaction energy: 5.3 ± 1.0 kcal/mol
barrier: 18.8 ± 1.0 kcal/mol

---

reactant: C[S-].Cc1ccc(CC#N)cc1
product: CS.Cc1ccc([CH-]C#N)cc1
reaction energy: 6.8 ± 0.8 kcal/mol
barrier: 11.8 ± 0.8 kcal/mol

---

reactant: CC#CCC#N.C[S-]
product: CC#C[CH-]C#N.CS
reaction energy: 6.3 ± 0.6 kcal/mol
barrier: 8.2 ± 0.6 kcal/mol

reactant: CC#CCC#N.C[S-]
product: CS/C(C)=[C-]\CC#N
reaction energy: 6.1 ± 0.6 kcal/mol
barrier: 12.2 ± 0.6 kcal/mol

reactant: CC#CCC#N.C[S-]
product: C/[C-]=C(/CC#N)SC
reaction energy: 11.7 ± 0.6 kcal/mol
barrier: 13.8 ± 0.6 kcal/mol

---

reactant: C[S-].N#CCc1ccccc1
product: CS.N#C[CH-]c1ccccc1
reaction energy: 7.9 ± 0.8 kcal/mol
barrier: 10.9 ± 0.8 kcal/mol

reactant: C[S-].N#CCc1ccccc1
product: CSCc1ccccc1.[C-]#N
reaction energy: 7.2 ± 0.8 kcal/mol
barrier: 40.2 ± 0.8 kcal/mol

reactant: C[S-].N#CCc1ccccc1
product: CSC#N.[CH2-]c1ccccc1
reaction energy: 37.9 ± 0.8 kcal/mol
barrier: 42.8 ± 0.8 kcal/mol

---

reactant: C=[NH2+].Cc1ccc(CC#N)cc1
product: Cc1ccc(CC#[N+]CN)cc1
reaction energy: 3.0 ± 0.8 kcal/mol
barrier: 3.7 ± 0.8 kcal/mol

---

reactant: C=[NH2+].N#CC[SiH3]
product: NC[N+]#CC[SiH3]
reaction energy: 3.8 ± 0.4 kcal/mol
barrier: 4.2 ± 0.4 kcal/mol

reactant: C=[NH2+].N#CC[SiH3]
product: [NH3+]CN=C=C[SiH3]
reaction energy: 15.7 ± 0.4 kcal/mol
barrier: 36.6 ± 0.4 kcal/mol

reactant: C=[NH2+].N#CC[SiH3]
product: C=C=[N+]([SiH3])CN
reaction energy: 8.7 ± 0.4 kcal/mol
barrier: 55.5 ± 0.5 kcal/mol

reactant: C=[NH2+].N#CC[SiH3]
product: C=[NH+][SiH2]CC#N.[H][H]
reaction energy: 7.8 ± 0.4 kcal/mol
barrier: 56.9 ± 0.4 kcal/mol

---

reactant: C[O-].N#CCCc1ccccc1
product: CO.N#C[CH-]Cc1ccccc1
reaction energy: 0.0 ± 0.8 kcal/mol
barrier: 2.7 ± 0.8 kcal/mol

reactant: C[O-].N#CCCc1ccccc1
product: CO.N#CC[CH-]c1ccccc1
reaction energy: 3.7 ± 0.8 kcal/mol
barrier: 12.1 ± 0.8 kcal/mol

reactant: C[O-].N#CCCc1ccccc1
product: COC1(CCC#N)C=C[CH-]C=C1
reaction energy: 12.4 ± 0.8 kcal/mol
barrier: 14.1 ± 0.8 kcal/mol

reactant: C[O-].N#CCCc1ccccc1
product: CO.N#CCCc1c[c-]ccc1
reaction energy: 15.9 ± 0.8 kcal/mol
barrier: 16.2 ± 0.8 kcal/mol

reactant: C[O-].N#CCCc1ccccc1
product: CCCc1ccccc1.N#C[O-]
reaction energy: -43.7 ± 0.8 kcal/mol
barrier: 59.2 ± 0.8 kcal/mol

---

reactant: C[O-].N#CCc1ccco1
product: CO.N#CCc1cc[c-]o1
reaction energy: -0.5 ± 0.7 kcal/mol
barrier: 1.6 ± 0.7 kcal/mol

reactant: C[O-].N#CCc1ccco1
product: CO.N#CCc1c[c-]co1
reaction energy: 4.0 ± 0.7 kcal/mol
barrier: 5.6 ± 0.7 kcal/mol